Calculated reactions, lowest barriers found (gas phase, no zero-point energy; relative to separate molecules; products apart, ions in contact; closed-shell steps only; machine-learned potential)

From C=C(C)C=C=N.FCBr

| product | reaction energy (kcal/mol) | barrier (kcal/mol) | kind |
|---|---|---|---|
| CC(C)=CC(=N)C(F)Br | -32.4 ± 0.6 | 48.5 ± 0.6 | addition |
| C/C(=C/C=N)CC(F)Br | -31.8 ± 0.6 | 54.3 ± 2.1 | addition |


From C=C1C[C@H](O)[C@]1(C)SO

| product | reaction energy (kcal/mol) | barrier (kcal/mol) | kind |
|---|---|---|---|
| C/C(CC=O)=C(/C)SO | -10.1 ± 0.6 | 48.6 ± 0.7 |  |
| C=C(CC=O)[C-](C)[SH+]O | 24.9 ± 0.6 | 49.2 ± 0.6 |  |
| C=C(O)CC(O)C(C)=S | -20.8 ± 0.7 | 60.5 ± 0.6 |  |


From C/N=C(/CO)C1CC1

| product | reaction energy (kcal/mol) | barrier (kcal/mol) | kind |
|---|---|---|---|
| CN/C(=C/O)C1CC1 | 5.7 ± 0.6 | 64.5 ± 0.6 | [1,3] hydrogen shift |
| C=N/C(=C/CC)CO | -2.1 ± 0.6 | 67.2 ± 0.6 |  |
| C/N=C1/COCC1C | -12.6 ± 0.6 | 94.4 ± 2.1 |  |


From C/C(Cl)=C(/N)O

| product | reaction energy (kcal/mol) | barrier (kcal/mol) | kind |
|---|---|---|---|
| C/C(Cl)=C(/[NH3+])[O-] | 21.3 ± 0.4 | 38.8 ± 0.4 | [1,3] hydrogen shift |
| CC(Cl)C(N)=O | -23.1 ± 0.4 | 43.8 ± 0.4 | [1,3] hydrogen shift |
| C=C(Cl)C(N)=O.[H][H] | 14.2 ± 0.4 | 57.2 ± 0.4 | loss of hydrogen |
| CC(Cl)=C=N.O | 28.4 ± 0.4 | 66.9 ± 0.4 | loss of water |
| C=C=C(N)O.Cl | 37.3 ± 0.4 | 72.6 ± 0.4 | loss of hydrogen chloride |
| C=C(Cl)C(=N)O.[H][H] | 26.0 ± 0.4 | 84.3 ± 0.4 | loss of hydrogen |


From C[C@H]1C[C@@H](C)SS1

| product | reaction energy (kcal/mol) | barrier (kcal/mol) | kind |
|---|---|---|---|
| C/C=C/C(C)SS | 15.3 ± 0.5 | 65.6 ± 2.1 |  |
| C/C=C\C(C)SS | 15.8 ± 0.5 | 68.5 ± 2.1 |  |


From C#CCNC.NC(N)O

| product | reaction energy (kcal/mol) | barrier (kcal/mol) | kind |
|---|---|---|---|
| C#CCNC.N.NC=O | -1.5 ± 0.6 | 29.0 ± 0.6 | loss of ammonia |
| CNC/C=C/OC(N)N | -27.4 ± 0.6 | 56.3 ± 0.6 | addition |
| C=C(CNC)NC(N)O | -37.7 ± 0.6 | 72.3 ± 0.7 | addition |


From CCC(=N)C(N)CP

| product | reaction energy (kcal/mol) | barrier (kcal/mol) | kind |
|---|---|---|---|
| CCC(=N)/C=C/P.N | 12.6 ± 0.6 | 66.2 ± 0.6 | loss of ammonia |
| CCC(=N)C=N.CP | 16.3 ± 0.6 | 105.0 ± 0.6 |  |
| CCC(=N)CC(N)P | 2.4 ± 0.6 | 115.0 ± 0.6 |  |


From CC(Cl)C(N)(O)O

| product | reaction energy (kcal/mol) | barrier (kcal/mol) | kind |
|---|---|---|---|
| CC(Cl)C(=O)O.N | 0.8 ± 0.5 | 36.4 ± 0.5 | loss of ammonia |
| CC1[NH2+]C1(O)O.[Cl-] | 31.5 ± 0.5 | 37.3 ± 0.5 | loss of chloride |
| CC(Cl)C(N)=O.O | -3.1 ± 0.5 | 37.3 ± 0.5 | loss of water |
| CC(Cl)C(=N)O.O | 9.3 ± 0.5 | 52.2 ± 0.5 | loss of water |
| C[C@H](O)[C@@](N)(O)Cl | 4.0 ± 0.5 | 52.4 ± 0.5 |  |
| C=CC(N)(O)O.Cl | 22.9 ± 0.5 | 55.4 ± 0.5 | loss of hydrogen chloride |
| CCCl.NC(=O)O | -7.8 ± 0.5 | 65.9 ± 0.5 |  |